Loss of methanol, calculated (gas phase, no zero-point energy; products apart, ions in contact; closed-shell steps only)

barrier, reaction energy in kJ/mol
C=C(CC)C(C)(S)OC>>C=C(CC)C(C)=S.CO  162 ± 3  43 ± 3
C=C[C@@](NC)(OC)[C@@H](C)O>>C=C/C(=N/C)C(C)O.CO  217 ± 3  64 ± 3
C[BH2-][OH+]CO>>CBO.CO  218 ± 2  -129 ± 1
CCC(C)(C)C(N)(F)OC>>CCC(C)(C)C(=N)F.CO  239 ± 3  63 ± 3
C=[N+](C)CCOC>>C=C[N+](=C)C.CO  241 ± 2  52 ± 2
C=C(Br)/C(C)=C(\N)OC>>C=C(Br)C(C)=C=N.CO  244 ± 3  104 ± 3
C=C(CC)C(C)(S)OC>>C=C(S)C(=C)CC.CO  275 ± 3  67 ± 3
C/C=C(\O)C(C)(C)OC>>C=C(C)/C(O)=C/C.CO  290 ± 2  75 ± 2
C=C(OC)/C(F)=C/N>>C#C/C(F)=C/N.CO  346 ± 2  153 ± 2
C/C=C(\O)C(C)(C)OC>>C=CC(O)=C(C)C.CO  367 ± 2  83 ± 2